Computed reactions and barriers (gas phase, electronic energies; products apart; ±0.6 kcal/mol)

reactant: CCC[CH:1](N=[NH:2])[O:3][CH3:4]
product: CCC/[CH:1]=N/[NH2:2].[O:3]=[CH2:4]
bonds: broken C1-O3, C4-H5; formed N2-H5
barrier: 44 kcal/mol
reaction energy: 8 kcal/mol

reactant: CCC[CH:1](N=[NH:2])OC
product: CCC/[C:1](=N\[NH2:2])OC
bonds: broken C1-H3; formed N2-H3
barrier: 65 kcal/mol
reaction energy: -13 kcal/mol

reactant: NC/[N:1]=C(\Cl)[O:2][SiH2:3]N
product: NC[N:1](C(Cl)=[O:2])[SiH2:3]N
bonds: broken O2-Si3; formed N1-Si3
barrier: 15 kcal/mol
reaction energy: -7 kcal/mol

reactant: CO[P:1]([CH3:2])[O:3]C(CO)=[O:4]
product: CO[P:1]=[CH2:2].OCC(=[O:3])[OH:4]
bonds: broken P1-O3, C2-H5; formed O4-H5
barrier: 48 kcal/mol
reaction energy: 40 kcal/mol

reactant: CO[P:1](OC(=O)C[OH:3])[CH3:2]
product: CO[P:1]1OC(=O)C[O:3]1.[CH4:2]
bonds: broken P1-C2, O3-H4; formed P1-O3, C2-H4
barrier: 71 kcal/mol
reaction energy: -10 kcal/mol

reactant: COP(C)OC(=[O:1])[CH2:2]O
product: COP(C)O/C([OH:1])=[CH:2]\O
bonds: broken C2-H3; formed O1-H3
barrier: 79 kcal/mol
reaction energy: 27 kcal/mol

reactant: CC[SiH]1OC[NH:1][CH2:2][O:3]1
product: CC[SiH](OC[N:1]=[CH2:2])[OH:3]
bonds: broken N1-H4, C2-O3; formed O3-H4
barrier: 51 kcal/mol
reaction energy: 8 kcal/mol

reactant: CC[SiH:1]1OCN[CH2:3][O:2]1
product: CC[Si:1](OCN[CH3:3])=[O:2]
bonds: broken Si1-H4, O2-C3; formed C3-H4
barrier: 52 kcal/mol
reaction energy: 15 kcal/mol

reactant: C[CH2:1][SiH:2]1OCNCO1
product: C[CH:1]=[Si:2]1OCNCO1.[H:3][H:4]
bonds: broken C1-H3, Si2-H4; formed H3-H4
barrier: 87 kcal/mol
reaction energy: 64 kcal/mol

reactant: CC[SiH:1]1OCN[CH2:2][O:3]1
product: CC[SiH2:1]OCN[CH:2]=[O:3]
bonds: broken Si1-O3, C2-H4; formed Si1-H4
barrier: 88 kcal/mol
reaction energy: 29 kcal/mol

reactant: CC[SiH]1OC[NH:2][CH2:1]O1
product: CC[SiH]1OC[N:2]=[CH:1]O1.[H:3][H:4]
bonds: broken C1-H3, N2-H4; formed H3-H4
barrier: 105 kcal/mol
reaction energy: 25 kcal/mol